Computed reactions, easiest found (electronic energies, gas phase; reactants and products apart; closed-shell steps only)

From C=NC(O)(/N=C/O)SC(C)C
* C/N=C(O)/N=C/O.CC(C)=S, Ea = 31.8 ± 0.8 kcal/mol   ΔE = 7.1 ± 0.8 kcal/mol
* C=NC(=O)/N=C/O.CC(C)S, Ea = 37.1 ± 0.8 kcal/mol   ΔE = 3.2 ± 0.8 kcal/mol
* C=N/C(O)=N\CO.CC(C)=S, Ea = 40.8 ± 0.8 kcal/mol   ΔE = 19.1 ± 0.8 kcal/mol
* C=CC.C=NC(O)(S)/N=C/O, Ea = 71.2 ± 0.8 kcal/mol   ΔE = 24.9 ± 0.8 kcal/mol

* * *

From CC1=CC(F)S1.NCC(=S)OCl
* C[C@@]1(S/C(=C\N)OCl)C[C@@H](F)S1, Ea = 28.1 ± 0.8 kcal/mol   ΔE = -24.3 ± 0.8 kcal/mol
* C[C@@]1(S[C@H](CN)OCl)C=C(F)S1, Ea = 37.9 ± 0.8 kcal/mol   ΔE = -12.8 ± 0.8 kcal/mol

* * *

From CB/C=C(/N)O.SC1N=CCS1
* CB(/C=C(/N)O)N1CCSC1S, Ea = 23.5 ± 0.8 kcal/mol   ΔE = -41.1 ± 0.8 kcal/mol
* CBC[C@@](N)(O)N1C=CS[C@H]1S, Ea = 47.0 ± 0.8 kcal/mol   ΔE = 3.3 ± 0.8 kcal/mol

* * *

From C[C@@H](S)[C@@]1(OC#N)CCNC1
* C/C(S)=C1/CCNC1.N=C=O, Ea = 30.5 ± 0.8 kcal/mol   ΔE = -8.6 ± 0.8 kcal/mol
* CC(S)C1=CNCC1.N=C=O, Ea = 30.9 ± 0.8 kcal/mol   ΔE = -10.6 ± 0.8 kcal/mol
* C[C@@H](SC#N)[C@@]1(O)CCNC1, Ea = 65.3 ± 0.8 kcal/mol   ΔE = -12.9 ± 0.8 kcal/mol
* C[C@@H](S)[C@]12CN[C@H](C1)N[C]O2, Ea = 74.2 ± 0.8 kcal/mol   ΔE = 12.7 ± 0.8 kcal/mol
* C=CC1(OC#N)CCNC1.S, Ea = 75.4 ± 2.1 kcal/mol   ΔE = 22.0 ± 0.8 kcal/mol
* C[C@@H](S)[C@@]12CCN(C1)N[C]O2, Ea = 75.5 ± 0.8 kcal/mol   ΔE = 34.4 ± 0.8 kcal/mol
* CC=S.N#COC1CCNC1, Ea = 85.9 ± 0.8 kcal/mol   ΔE = 24.7 ± 0.8 kcal/mol

* * *

From C=C1CNC1(S)CC
* C=C(CN)C(=S)CC, Ea = 28.3 ± 0.6 kcal/mol   ΔE = -13.2 ± 0.6 kcal/mol
* CCC1=C(CS)CN1, Ea = 38.7 ± 0.6 kcal/mol   ΔE = 1.3 ± 0.6 kcal/mol
* C=C.CC1=C(S)NC1, Ea = 64.5 ± 0.6 kcal/mol   ΔE = 26.8 ± 0.6 kcal/mol
* C=C1CNC1=S.CC, Ea = 78.3 ± 0.6 kcal/mol   ΔE = 3.9 ± 0.6 kcal/mol

* * *

From BC(C)C(=C)C.N[C@@]12C[C@@H]1N2
* B[C@@H](C)C(C)(C)N[C@@]12C[C@@H]1N2, Ea = 61.4 ± 0.8 kcal/mol   ΔE = -19.3 ± 0.8 kcal/mol
* B[C@@H](C)[C@H](C)CN[C@@]12C[C@@H]1N2, Ea = 69.6 ± 0.8 kcal/mol   ΔE = -15.1 ± 0.8 kcal/mol